[1,3] hydrogen shift: 6 computed examples (gas phase, no zero-point energy; closed-shell steps only; from a machine-learned potential, ±4 kJ/mol)

barrier in kJ/mol
COC[C@H]1C(=O)NC(=O)[C@@H]1C(F)F → COC[C@H]1C(O)=NC(=O)[C@@H]1C(F)F: 243
O=C1NC(=O)[C@H](OC(F)(F)F)[C@H]1[C@H]1CO1 → O=C1NC(O)=C(OC(F)(F)F)[C@H]1[C@H]1CO1: 348
CCOCC(F)C(=O)CC → CCOC/C(F)=C(\O)CC: 300
C=NC=C=C1CCNC(O)N1 → C=N/C=C\C1=CCNC(O)N1: 317
COC(=O)[C@H]1C(=O)NC(=O)[C@H]1N → CO/C(O)=C1/C(=O)NC(=O)C1N: 279
CS[C@H]1C(=O)NC(=O)[C@H]1C(F)F → CS[C@H]1C(=O)N=C(O)[C@H]1C(F)F: 232